Computed reactions and barriers (electronic energies, gas phase; relative to the pair in contact; products in contact; ±0.7 kcal/mol)

CN(C)/[CH:2]=[CH:1]/Cl.[O-][N+:4](=[CH2:3])[O-:5]>>CN(C)[C@H:2]([C@@H:1](Cl)[CH2:3][N:4]=O)[O-:5]
broken N4–O5; formed C1–C3, C2–O5
barrier 22.4 kcal/mol   ΔE -17.8 kcal/mol

CN(C)/C=[CH:1]/Cl.[O-][N+]([O-])=[CH2:2]>>CN(C)/C=[C-:1]/Cl.O=[N+]([O-])[CH3:2]
broken C1–H3; formed H3–C2
barrier 25.1 kcal/mol   ΔE 22.8 kcal/mol

CN(C)/C=[CH:1]/[Cl:2].[O-][N+]([O-])=[CH2:3]>>CN(C)/C=[CH:1]/[CH2:3][N+](=O)[O-].[Cl-:2]
broken C1–Cl2; formed C1–C3
barrier 28.4 kcal/mol   ΔE -37.6 kcal/mol

CN(C)/C=[CH:1]/[Cl:2].[O-][N+]([O-])=[CH2:3]>>CN(C)/C=[CH:1]\[CH2:3][N+](=O)[O-].[Cl-:2]
broken C1–Cl2; formed C1–C3
barrier 42.4 kcal/mol   ΔE -33.7 kcal/mol

C[N:1](/C=C/Cl)[CH3:2].[O-][N+]([O-])=[CH2:3]>>C[N-:1]/C=C/Cl.O=[N+]([O-])[CH2:3][CH3:2]
broken N1–C2; formed C2–C3
barrier 43.5 kcal/mol   ΔE 0.6 kcal/mol

C=CCCN=[C:1]=O.[O-][N+]([O-])=[CH2:2]>>C=CCC/N=[C:1](/[O-])[CH2:2][N+](=O)[O-]
formed C1–C2
barrier 6.8 kcal/mol   ΔE -2.3 kcal/mol

C=C[CH2:3][CH2:1][N:2]=C=O.C=[N+]([O-])[O-:4]>>C=C[CH:3]=[CH2:1].C=[N+]([O-])[OH:4].[O-]C#[N:2]
broken C1–N2, C3–H5; formed H5–O4
barrier 36.3 kcal/mol   ΔE -3.8 kcal/mol